Calculated reactions, lowest barriers found (gas phase, electronic energies; relative to separate molecules; products apart, ions in contact; closed-shell steps only)

Reactant: NCN1OC1=C=C=O
Product: NCN1C(=O)C1=C=O
Reaction energy: -1.28 ± 0.02 eV
Barrier: 0.39 ± 0.09 eV

Reactant: NCN1OC1=C=C=O
Product: N/C=[NH+]/C(=O)C#C[O-]
Reaction energy: -2.65 ± 0.03 eV
Barrier: 0.85 ± 0.02 eV


Reactant: COC(N)([O-])OCCC#N
Product: CO.N#CCCOC(=N)[O-]
Reaction energy: -0.64 ± 0.03 eV
Barrier: 0.42 ± 0.03 eV

Reactant: COC(N)([O-])OCCC#N
Product: COC(=O)OCCN.[C-]#N
Reaction energy: 0.23 ± 0.03 eV
Barrier: 2.19 ± 0.03 eV


Reactant: C=C1CC=C(C)C1/N=C/C
Product: C/C=N/[C@@]12C[C@@H]1CC=C2C
Reaction energy: 0.26 ± 0.03 eV
Barrier: 2.67 ± 0.03 eV

Reactant: C=C1CC=C(C)C1/N=C/C
Product: C=C1C=C[C@@]2(C)[C@@H](C)N[C@@H]12
Reaction energy: 0.20 ± 0.03 eV
Barrier: 2.75 ± 0.03 eV

Reactant: C=C1CC=C(C)C1/N=C/C
Product: C#CC/C=C(C)\C=N\CC
Reaction energy: 1.32 ± 0.03 eV
Barrier: 2.87 ± 0.03 eV

Reactant: C=C1CC=C(C)C1/N=C/C
Product: C=C=CCC(=C)/C=N/CC
Reaction energy: 1.41 ± 0.03 eV
Barrier: 2.89 ± 0.03 eV

Reactant: C=C1CC=C(C)C1/N=C/C
Product: CC1=CC[C@@]23C[C@@H](C)N2[C@@H]13
Reaction energy: 0.74 ± 0.03 eV
Barrier: 3.09 ± 0.09 eV

Reactant: C=C1CC=C(C)C1/N=C/C
Product: C/C=N/C1=C(C)CC=C1C
Reaction energy: -0.39 ± 0.03 eV
Barrier: 4.27 ± 0.09 eV


Reactant: CC1OCBNO1
Product: C=COCBNO
Reaction energy: 0.82 ± 0.02 eV
Barrier: 2.73 ± 0.02 eV

Reactant: CC1OCBNO1
Product: CC=O.NB1CO1
Reaction energy: -1.33 ± 0.02 eV
Barrier: 3.61 ± 0.02 eV

Reactant: CC1OCBNO1
Product: CC1OCB(N)O1
Reaction energy: -3.38 ± 0.02 eV
Barrier: 3.75 ± 0.02 eV

Reactant: CC1OCBNO1
Product: CCOCBN=O
Reaction energy: 1.87 ± 0.09 eV
Barrier: 3.90 ± 0.09 eV

Reactant: CC1OCBNO1
Product: CB1NO1.CC=O
Reaction energy: 0.33 ± 0.02 eV
Barrier: 4.00 ± 0.02 eV


Reactant: CCC(C)(N)/N=C/ON
Product: CCC(C)(N)N(N)C=O
Reaction energy: -1.20 ± 0.03 eV
Barrier: 2.04 ± 0.03 eV

Reactant: CCC(C)(N)/N=C/ON
Product: C/C(N)=N\CON.C=C
Reaction energy: 1.14 ± 0.03 eV
Barrier: 2.72 ± 0.03 eV

Reactant: CCC(C)(N)/N=C/ON
Product: C/C=C(\C)N.N=CON
Reaction energy: 0.78 ± 0.03 eV
Barrier: 2.86 ± 0.03 eV

Reactant: CCC(C)(N)/N=C/ON
Product: C[CH-]C(C)([NH3+])/N=C/ON
Reaction energy: 3.22 ± 0.03 eV
Barrier: 3.27 ± 0.03 eV

Reactant: CCC(C)(N)/N=C/ON
Product: C/C=C(C)/N=C/ON.N
Reaction energy: 0.67 ± 0.03 eV
Barrier: 3.37 ± 0.03 eV


Reactant: CSC1(F)NC=NN1C(F)=S
Product: CSc1ncnn1C(F)=S.F
Reaction energy: -0.35 ± 0.03 eV
Barrier: 1.20 ± 0.03 eV

Reactant: CSC1(F)NC=NN1C(F)=S
Product: CS\C(F)=N/C=N\N=C(\F)S
Reaction energy: 0.61 ± 0.04 eV
Barrier: 2.02 ± 0.04 eV

Reactant: CSC1(F)NC=NN1C(F)=S
Product: CS.FC(=S)n1ncnc1F
Reaction energy: 0.39 ± 0.03 eV
Barrier: 2.08 ± 0.04 eV

Reactant: CSC1(F)NC=NN1C(F)=S
Product: CSC1(F)N[C]NN1C(F)=S
Reaction energy: 1.22 ± 0.03 eV
Barrier: 3.00 ± 0.03 eV

Reactant: CSC1(F)NC=NN1C(F)=S
Product: CSC1(F)N=C(F)SN=CN1
Reaction energy: -0.24 ± 0.03 eV
Barrier: 3.14 ± 0.09 eV


Reactant: C#C/C=N/C.C=C1CCC1P
Product: CN1C=C=C[C@@]2(CC[C@H]2P)C1
Reaction energy: -0.71 ± 0.03 eV
Barrier: 1.51 ± 0.03 eV


Reactant: C#CC(C)(C#CCC)CC
Product: C=C1C(=C=CC)C1(C)CC
Reaction energy: 0.35 ± 0.02 eV
Barrier: 2.10 ± 0.02 eV

Reactant: C#CC(C)(C#CCC)CC
Product: C=C.C=C=C(C)C#CCC
Reaction energy: 0.96 ± 0.02 eV
Barrier: 2.48 ± 0.02 eV

Reactant: C#CC(C)(C#CCC)CC
Product: C#CC(C)=C=CCC.C=C
Reaction energy: 1.06 ± 0.02 eV
Barrier: 2.54 ± 0.02 eV

Reactant: C#CC(C)(C#CCC)CC
Product: C#CC1(C)C(CC)=C1CC
Reaction energy: 0.48 ± 0.02 eV
Barrier: 3.63 ± 0.09 eV

Reactant: C#CC(C)(C#CCC)CC
Product: C=C1CC1(C#CCC)CC
Reaction energy: 0.10 ± 0.02 eV
Barrier: 4.41 ± 0.02 eV